Isomers by computed energy, kJ/mol (gas phase, no zero-point energy; best shapes found; from a machine-learned potential)

C[C@@H]1C[C@@H](CO)[Si@@H](C)O1  0
C=CCC(C)OC[SiH2]O  118 ± 3
C[C@@H]1C[C@@H](CO)[SiH2]CO1  192 ± 3
C/C=C/C(CO)[SiH2]CO  243 ± 3
C=CCC(CO)[SiH2]CO  245 ± 3
C[C@@H]1C[C@@H](CO)[SiH-]C[OH+]1  484 ± 3

CC(=O)/C=C(\O)[SiH2]F  0
C/C(O)=C\C(=O)[SiH2]F  50 ± 2
C=C(O)/C=C(\O)[SiH2]F  67 ± 2
OC1=CC(O)([SiH2]F)C1  133 ± 2
C/C(O)=C\C(O)=[SiH]/F  190 ± 2

Cc1cc(=O)ocn1  0
C=C1C=C(O)C(=O)N1  4 ± 2
CC1=CC(=O)C(=O)N1  10 ± 2
CC1=NC(=O)C(=O)C1  46 ± 2
CC1=NC(=O)C(O)=C1  57 ± 2
CC1=CC(=O)C(O)=N1  69 ± 2
C=C1C=C([O-])C(O)=[NH+]1  163 ± 2
CC(=N)/C=C1/OC1=O  223 ± 2

C/C=C/C(F)=S  0
C=C(C)C(F)=S  3 ± 2
CC1=C(S)C1F  135 ± 2
CC1=CC1(F)S  151 ± 2
CC1(S)C=C1F  207 ± 2

C[N+](C)([O-])CCB(O)O  0
C[N+]1(C)C[B-](O)(O)CO1  114 ± 3
C[N+](C)(O)[CH-]CB(O)O  206 ± 3

CN(C)OCCC(F)F  0
CON(C)CCC(F)F  7 ± 3
C[N+](C)([O-])CCC(F)F  42 ± 3
C[N+](C)(O)[CH-]CC(F)F  198 ± 3

O=C=CC1=CCCCN1  0
O=C1C=C2CCCCN12  6 ± 3
O=C1CC2=NCCCC12  13 ± 3
C=CC/C=C(\N)C=C=O  66 ± 3
[O-]/C=C/C1=CCCC=[NH+]1  146 ± 9
O[C]/C=C1\C=CCCN1  205 ± 3

C=C[C@@]1(C)NS[C@@H](Cl)O1  0
C=C1CCNSC(Cl)O1  32 ± 3
C=C[C@@H]1CNS[C@@H](Cl)O1  46 ± 3
C=CC(=C)OC(Cl)SN  61 ± 3
NSC(Cl)OC1=CCC1  98 ± 3

CC1=NCN[SiH](N)CO1  0
C=C1N(N)CN[SiH]1CO  216 ± 3
C[C@@]12OC[Si@@H]1NCN2N  247 ± 3
CC1=[N+]([NH-])CN[SiH2]CO1  318 ± 3

C[C@@]12CN[C@@](C)(N)N1C2  0
C/C(N)=N/CC1(C)CN1  8 ± 3
CC(=N)NCC1(C)CN1  14 ± 3